Isomers by computed energy, kJ/mol (electronic energies, gas phase; best shapes found; machine-learned potential)

C=CC(=O)CCO  0
C=CC1(O)CCO1  73 ± 1
C[C@@H]1O[C@]12CCO2  117 ± 1

C/N=C/C(C)CC=N  0
C/N=C\C(C)CC=N  19 ± 2
C=N[C@@H]1[C@@H](C)C[C@@H]1N  38 ± 2

C[C@@](Cl)(CN)[C@](C)(N)NO  0
C[C@@](Cl)(CN)[C@](C)([NH3+])[N-]O  205 ± 3
[CH2-][C@@]([NH3+])(NO)[C@](C)(Cl)CN  276 ± 3

CC/C=C\C=C(/N=N)SC  0
CCC=C=C/C(=N\N)SC  24 ± 3
CCCC1=CC1(N=N)SC  127 ± 3

CCC(/C=N/O)ON  0
CCC(/C=[NH+]\[O-])ON  41 ± 2
CC/C(=C\NO)ON  52 ± 2

CB(Cl)C(C)(Cl)CCl  0
CB(C)C(Cl)(Cl)CCl  123 ± 2
CB(C)CC(Cl)(Cl)Cl  147 ± 2